Ring opening, calculated (gas phase, electronic energies)

(barrier, reaction energy; eV)
- CC1=C(/C=C/CS)C(N)C1 → C=C(C)C(/C=C/CS)=C/N: 1.11 ± 0.03, -0.35 ± 0.03
- OC1[C@H]2[C@H]1N2C(=S)Br → OC1C=[N+](C(=S)Br)[CH-]1: 1.19 ± 0.09, 0.61 ± 0.09
- C=C=C1OC1(CC=O)N=O → C=C=C([O-])C(CC=O)=[N+]=O: 1.20 ± 0.09, -0.18 ± 0.09
- BC1=C(C)C(C)N1 → BC(=N)/C(C)=C/C: 1.27 ± 0.02, -0.40 ± 0.02
- CNC1=CC(=S)C1 → C=C(C=C=S)NC: 1.29 ± 0.02, 0.31 ± 0.02
- CC1=C(Cl)NC1C=O → C/C(=C\C=O)C(=N)Cl: 1.31 ± 0.02, -0.97 ± 0.02
- FC1=C=CN=CC1 → C=C/N=C\C#CF: 1.50 ± 0.02, 0.37 ± 0.02
- C[C@@H](F)C[C@@]1([C@H](C)F)C=CC1 → C=C/C=C(/C[C@@H](C)F)[C@H](C)F: 1.67 ± 0.03, -0.40 ± 0.03
- COC1(C)C=CC1 → C=C/C=C(/C)OC: 1.74 ± 0.01, -0.53 ± 0.01
- C[C@]1(O)CC[C@@H]1C=S → CC(=[OH+])CC/C=C/[S-]: 1.98 ± 0.09, 1.76 ± 0.09